Computed reactions and their energies (electronic energies, gas phase; relative to the pair in contact; products in contact; closed-shell steps only; ±3 kJ/mol)

reaction, reaction energy (kJ/mol)
CC#[O+].O=C(O)Cc1ccccn1 >> C/C=[O+]/C1C=CC=N/C1=C/C(=O)O  +157
[OH-].c1ccc(Cc2ccccn2)cc1 >> C1=C[N-]/C(=C/c2ccccc2)C=C1.O  -59
[Br-].c1ccc(C2CCC2)nc1 >> BrCCC/C=C1\C=CC=C[N-]1  +167
[Br-].c1ccc(C2CCC2)nc1 >> [CH2-]C(CCBr)c1ccccn1  +282
COc1ccccn1.[CH2-]C#N >> COC1(CC#N)C=CC=C[N-]1  -37
COc1ccccn1.[CH2-]C#N >> CCC#N.[O-]c1ccccn1  -202
COc1ccccn1.[CH2-]C#N >> CC#N.COc1ccc[c-]n1  +57
COc1ccccn1.[CH2-]C#N >> CC#N.[CH2-]Oc1ccccn1  +77
COc1ccccn1.[CH2-]C#N >> C=C1[N-][C@@]2(OC)C=C[C@@H]1C=N2  +75
CSc1ccccn1.[F-] >> CSC1(F)C=CC=C[N-]1  +49
CSc1ccccn1.[F-] >> CF.[S-]c1ccccn1  -25
CSc1ccccn1.[F-] >> CS/[C-]=C/C=C\C#N.F  +146
CSc1ccccn1.[F-] >> CS/C=C1/C=CC=N1.[F-]  +70
CSc1ccccn1.[F-] >> C=C1C=NC(SC)=C1.[F-]  +106
Clc1ccc(-c2ccccn2)cc1.[OH-] >> Clc1c[c-]c(-c2ccccn2)cc1.O  +25
Clc1ccc(-c2ccccn2)cc1.[OH-] >> Clc1ccc(-c2c[c-]ccn2)cc1.O  +31
Clc1ccc(-c2ccccn2)cc1.[OH-] >> ClC1=C=C/C(=C2/C=CC=C[N-]2)C=C1.O  +41
FC(F)(F)c1ccccn1.[Br-] >> Brc1ccccn1.F[C-](F)F  +289
FC(F)(F)c1ccccn1.[Br-] >> FC(F)(Br)c1ccccn1.[F-]  +246
FC(F)(F)c1ccccn1.[Br-] >> F.FC(F)=C1C=CC(Br)=C[N-]1  +260
N#Cc1ccccn1.[Br-] >> Brc1ccccn1.[C-]#N  +172
N#Cc1ccccn1.[Br-] >> Br.N#C/[C-]=C/C=C\C#N  +315
N#Cc1ccccn1.[Cl-] >> Clc1ccccn1.[C-]#N  +141
N#Cc1ccccn1.[Cl-] >> C=C/C=C(/Cl)C#N.[C-]#N  +307
C[O-].O=[N+]([O-])c1ccccn1 >> CO.[O-]N([O-])c1cccc#[n+]1  +33
C=CCc1ccccn1.[OH-] >> C=CCC1=C=CC=C[N-]1.O  +24
C=CCc1ccccn1.[OH-] >> [CH2-]C(O)Cc1ccccn1  +61
Fc1ccccn1.[F-] >> FC1(F)C=CC=C[N-]1  +17
Fc1ccccn1.[F-] >> F.Fc1[c-]nccc1  +156